Calculated reaction energies (electronic energies, gas phase; products apart; closed-shell steps only; machine-learned potential, ±0.5 kcal/mol)

CNC(C)C([O:3][N:2]=[CH2:1])=[C:4]=O → CNC(C)C(=[O:3])[CH:4]=O.[CH:1]#[N:2] (loss of hydrogen cyanide): broken C1–H5, N2–O3; formed C4–H5; ΔE -42 kcal/mol

C=NO[C:1](C(C)[NH:3]C)=[C:2]=O → C=NO[C@@H:1]1[C@H](C)[N:3](C)[C:2]1=O (rearrangement): broken N3–H4; formed C1–H4, C2–N3; ΔE -28 kcal/mol

CNC(C)[C:3](=C=[O:4])[O:2]N=[CH2:1] → CNC(C)[C:3]#C[O:4][CH2:1]N=[O:2] ([3,3] sigmatropic shift): broken O2–C3; formed C1–O4; ΔE 40 kcal/mol

* * *

C=[C:1]1[PH:2][C@@H:3]2C[C@H:4]12 → C=[C:1]=[CH:4]C[CH:3]=[PH:2] (rearrangement): broken C1–P2, C3–C4; ΔE 9 kcal/mol

C1[C@H]2[C@@H]1[PH:3][C:2]2=[CH2:1] → C1[C@H]2[C@@H]1[P:3]1[CH2:1][C@H:2]21 (rearrangement): broken P3–H4; formed C1–P3, C2–H4; ΔE -8 kcal/mol

C1[C@@H]2C(=[CH2:1])[PH:2][C@H]12 → C1[C@@H]2C([CH3:1])=[P:2][C@H]12 (rearrangement): broken P2–H3; formed C1–H3; ΔE 1 kcal/mol

C=C1[C@H]2[C@@H:2]([PH:1]1)[CH2:3]2 → C=C1C([CH3:3])[CH:2]=[P:1]1 (rearrangement): broken P1–H4, C2–C3; formed C3–H4; ΔE -10 kcal/mol

* * *

C[C@@H]1C[C@:2]2([BH2:1])CC[C@@H:3]2C1 → CC1C[C:2](=[BH:1])CC[CH2:3]C1 (rearrangement): broken B1–H4, C2–C3; formed C3–H4; ΔE 15 kcal/mol

C[C@H]1C[C@@:2]2([BH2:1])C[CH2:3][C@H:4]2C1 → C[C@H]1C[C@H:2]([BH2:1])C[CH:3]=[CH:4]C1 (rearrangement): broken B1–H5, C2–C4, C3–H6; formed B1–H6, C2–H5; ΔE -2 kcal/mol

C[C@H]1C[C@@:2]2([BH2:1])[CH2:3]C[C@H:4]2C1 → C[C@H]1C[C:2]2=[CH:3]C[C@@H:4](C1)[BH:1]2.[H:5][H:6] (loss of hydrogen): broken B1–H5, C2–C4, C3–H6; formed B1–C4, H5–H6; ΔE 47 kcal/mol

* * *

C/C(=C/[NH:2][NH2:3])[PH2:1] → CC(C=[NH:2])=[PH:1].[NH3:3] (loss of ammonia): broken P1–H4, N2–N3; formed N3–H4; ΔE -9 kcal/mol

C/C(=C/N[NH2:2])[PH2:1] → CC1=CN[NH:2][PH3:1]1 (rearrangement): broken N2–H3; formed P1–N2, P1–H3; ΔE 23 kcal/mol

C/[C:1](P)=C/[NH:2]N → C[CH:1](P)/C=[N:2]/N ([1,3] hydrogen shift): broken N2–H3; formed C1–H3; ΔE -7 kcal/mol